Calculated relative energies of isomers, kJ/mol (gas phase, no zero-point energy; best shapes found; machine-learned potential, ±3 kJ/mol)

isomer,energy
CC(=O)C/N=C\C(=O)O,0
O=CCC/N=C\C(=O)O,24
O=C(O)/C=N\C=C\CO,59
O=C(O)/C=N\CC1CO1,120
OC(O)=C/N=C/C1CO1,159
O[C@@H]1O[C@H]1/N=C/[C@H]1CO1,248
[CH2-]/[O+]=C\C/N=C\C(=O)O,308